Computed reactions, easiest found (gas phase, electronic energies; products apart, ions in contact; closed-shell steps only; machine-learned potential)

From CC(C)([OH2+])Cl

| product | reaction energy (kcal/mol) | barrier (kcal/mol) | kind |
|---|---|---|---|
| CC(C)=[OH+].Cl | -11 ± 1 | 26 ± 1 | loss of hydrogen chloride |

From O=C1CONC/C1=C(/O)Cl

| product | reaction energy (kcal/mol) | barrier (kcal/mol) | kind |
|---|---|---|---|
| O=C(Cl)C1=C(O)CONC1 | -7 ± 1 | 3 ± 1 | [1,5] hydrogen shift |
| [O-]/C(Cl)=C1/C[NH2+]OC=C1O | 33 ± 1 | 57 ± 1 |  |
| Cl.O=C=C1CNOCC1=O | 19 ± 1 | 59 ± 1 | loss of hydrogen chloride |
| N=C/C(C(=O)CO)=C(/O)Cl | -30 ± 1 | 62 ± 2 |  |
| C=C(O)/C(CN=O)=C(\O)Cl | 30 ± 1 | 66 ± 1 |  |
| NC1OCC(O)=C1C(=O)Cl | -41 ± 1 | 71 ± 1 |  |
| OC1=CONC/C1=C(/O)Cl | 19 ± 1 | 75 ± 1 | [1,3] hydrogen shift |

From C[C@H]1C=CC[C@H](Br)O1

| product | reaction energy (kcal/mol) | barrier (kcal/mol) | kind |
|---|---|---|---|
| Br.CC1C=CC=CO1 | 19 ± 1 | 34 ± 1 | loss of hydrogen bromide |
| C=C/C=C\CC(O)Br | 11 ± 1 | 69 ± 1 |  |
| CC(O)/C=C\C=C\Br | 15 ± 1 | 79 ± 1 |  |

From CCCSC(=N)C(C)(C)O

| product | reaction energy (kcal/mol) | barrier (kcal/mol) | kind |
|---|---|---|---|
| C=C(C)C(=N)SCCC.O | 14 ± 1 | 72 ± 1 | loss of water |
| CC(C)(O)C(=N)CCCS | 2 ± 1 | 90 ± 1 |  |
| C=C.CSC(=N)C(C)(C)O | 24 ± 1 | 92 ± 2 | loss of ethylene |
| C.CCCSC(=N)C(C)=O | 10 ± 1 | 92 ± 1 | loss of methane |
| CC(C)O.CCCSC#N | 15 ± 1 | 99 ± 1 |  |

From N=C1CCCOC1(S)N=S

| product | reaction energy (kcal/mol) | barrier (kcal/mol) | kind |
|---|---|---|---|
| N=C1CCCOC1([S-])[NH+]=S | 1 ± 2 | 25 ± 2 | [1,3] hydrogen shift |
| N=C(CCC=O)/C(S)=N\S | -18 ± 2 | 31 ± 2 |  |
| N=C1CCCOC12SN2S | -2 ± 2 | 32 ± 2 |  |
| N=C1CCCO/C1=N\SS | -35 ± 2 | 36 ± 2 | [1,3] shift of a group |
| N=C(CCCO)C(=S)N=S | 6 ± 2 | 40 ± 2 |  |
| [NH-]C1=CCCOC1(S)[NH+]=S | 13 ± 2 | 42 ± 2 | [1,4] hydrogen shift |

From C/C(=C/NCN)C(C)C

| product | reaction energy (kcal/mol) | barrier (kcal/mol) | kind |
|---|---|---|---|
| C=N/C=C(/C)C(C)C.N | 10 ± 1 | 55 ± 1 | loss of ammonia |
| C/C(=C/N)C(C)C.C=N | 18 ± 1 | 61 ± 1 |  |
| C.C/C=C(C)\C=N\CN | 13 ± 1 | 71 ± 1 | loss of methane |

From CCC1(F)CCN1CO

| product | reaction energy (kcal/mol) | barrier (kcal/mol) | kind |
|---|---|---|---|
| C/C=C1/CCN1CO.F | 22 ± 1 | 28 ± 1 | loss of hydrogen fluoride |
| CCC1=CCN1CO.F | 26 ± 1 | 44 ± 1 | loss of hydrogen fluoride |
| C=O.CCC1(F)CCN1 | 22 ± 1 | 49 ± 1 | loss of formaldehyde |
| C=C(F)CC.C=NCO | 26 ± 1 | 78 ± 2 | retro-[2+2] cycloaddition |
| C/C=C(/F)CCNCO | 4 ± 1 | 78 ± 1 |  |
| C=NCCC(O)(F)CC | -7 ± 1 | 84 ± 1 |  |

From S=C=N[C@H]1[C@H]2C[C@H]21

| product | reaction energy (kcal/mol) | barrier (kcal/mol) | kind |
|---|---|---|---|
| S=C/N=C\C1C=C1 | 25 ± 1 | 64 ± 1 |  |